Computed barriers for different R in [R]C1CNC1=O (retro-[2+2] cycloaddition) (electronic energies, gas phase; products apart; closed-shell steps only; lowest routes found; machine-learned potential, ±2 kJ/mol)

R = methoxymethyl: COCC1CNC1=O → C=CCOC.N=C=O

| R | barrier relative to R = H (kJ/mol) | reaction energy (kJ/mol) |
|---|---|---|
| hydroxy | -13 | 19 |
| acetyl | -11 | 41 |
| hydroxymethyl | -9 | 51 |
| vinyl | -8 | 24 |
| cyano | -8 | 27 |
| 4-cyanophenyl | -6 | 31 |
| acetamido | -6 | 27 |
| dihydroxyboryl | -6 | 55 |
| phenyl | -6 | 32 |
| isopropenyl | -6 | 27 |
| aminomethyl | -5 | 51 |
| mercapto | -5 | 34 |
| trimethylsilyl | -5 | 53 |
| silyl | -5 | 45 |
| ethynyl | -4 | 28 |
| propynyl | -4 | 29 |
| 4-chlorophenyl | -3 | 31 |
| amino | -3 | 22 |
| 2-thienyl | -3 | 28 |
| 4-fluorophenyl | -2 | 32 |
| carbamoyl | -2 | 50 |
| 4-aminophenyl | -2 | 31 |
| methyl | -1 | 42 |
| propargyl | -1 | 44 |
| ethyl | 0 | 44 |
| H | 0 | 45 |
| methoxymethyl | 0 | 48 |
| cyanomethyl | 1 | 42 |
| cyclobutyl | 1 | 45 |
| chloromethyl | 1 | 45 |
| difluoromethyl | 1 | 44 |
| fluoromethyl | 2 | 45 |
| isopropyl | 2 | 46 |
| 2-furyl | 2 | 26 |
| dimethylphosphino | 2 | 51 |
| dimethylamino | 3 | 19 |
| carboxymethyl | 4 | 44 |
| cyclopropyl | 4 | 41 |
| trifluoromethyl | 5 | 40 |
| methylsulfonyl | 6 | 51 |
| allyl | 6 | 45 |
| tert-butyl | 7 | 48 |
| chloro | 7 | 32 |
| fluoro | 8 | 23 |
| bromo | 8 | 36 |
| oxiranyl | 9 | 43 |
| 2-hydroxyethyl | 9 | 52 |
| benzyl | 10 | 45 |
| phenoxy | 11 | 28 |
| acetoxy | 11 | 29 |
| trifluoromethoxy | 12 | 26 |
| methoxy | 14 | 17 |
| methylsulfinyl | 21 | 45 |
(R = H: 223 kJ/mol)